Easiest reactions found, calculated (gas phase, no zero-point energy; reactants and products apart; closed-shell steps only)

Reactions of FC(F)(F)OC(CCl)c1ccccc1
* Cl/C=C\c1ccccc1.OC(F)(F)F, barrier 249 ± 4 kJ/mol; reaction energy 57 ± 4 kJ/mol
* C=C(OC(F)(F)F)c1ccccc1.Cl, barrier 280 ± 4 kJ/mol; reaction energy 68 ± 4 kJ/mol  (loss of hydrogen chloride)
* FC(F)F.O=C(CCl)c1ccccc1, barrier 545 ± 4 kJ/mol; reaction energy 52 ± 4 kJ/mol

Reactions of N#C/C=C/CO
* N#C[C@@H]1C[C@H]1O, barrier 285 ± 2 kJ/mol; reaction energy 26 ± 2 kJ/mol
* N#CCC1CO1, barrier 294 ± 2 kJ/mol; reaction energy 49 ± 2 kJ/mol
* C=CC(O)C#N, barrier 300 ± 2 kJ/mol; reaction energy 17 ± 2 kJ/mol  ([1,3] shift of a group)
* C=C=CC#N.O, barrier 327 ± 2 kJ/mol; reaction energy 102 ± 2 kJ/mol  (loss of water)
* N=C=C/C=C/O, barrier 402 ± 2 kJ/mol; reaction energy 87 ± 2 kJ/mol  ([1,5] hydrogen shift)

Reactions of N#C/C=C\C=O
* N#CC1C=CO1, barrier 248 ± 2 kJ/mol; reaction energy 125 ± 2 kJ/mol  (ring closure (ring of 4))
* N=C=CC=C=O, barrier 275 ± 2 kJ/mol; reaction energy 108 ± 2 kJ/mol  ([1,5] hydrogen shift)
* O=C=CC1C=N1, barrier 284 ± 9 kJ/mol; reaction energy 179 ± 2 kJ/mol
* N#CC=C=CO, barrier 295 ± 2 kJ/mol; reaction energy 100 ± 2 kJ/mol  ([1,3] hydrogen shift)
* O=C1C=CC=N1, barrier 299 ± 9 kJ/mol; reaction energy -5 ± 2 kJ/mol
* N#CC1CC1=O, barrier 316 ± 2 kJ/mol; reaction energy 91 ± 2 kJ/mol
* N#C[C@@H]1[C@H]2O[C@@H]12, barrier 333 ± 2 kJ/mol; reaction energy 242 ± 2 kJ/mol
* N=C1C=CC1=O, barrier 394 ± 2 kJ/mol; reaction energy 72 ± 2 kJ/mol
* N=C=C=CC=O, barrier 447 ± 2 kJ/mol; reaction energy 156 ± 2 kJ/mol

Reactions of C=CC(N)NC.N=C1CCOS1
* CN/C(N)=C\CC1(N)CCOS1, barrier 170 ± 4 kJ/mol; reaction energy -98 ± 4 kJ/mol  (addition)

Reactions of C=COC.CC/C=C/C#N
* C/C=C/[C@@H](C#N)[C@@H](C)OC, barrier 157 ± 3 kJ/mol; reaction energy -90 ± 3 kJ/mol  (addition)
* C/C=C/C(C#N)CCOC, barrier 177 ± 3 kJ/mol; reaction energy -83 ± 3 kJ/mol  (addition)
* CCC=C=C=NC(C)OC, barrier 221 ± 3 kJ/mol; reaction energy 71 ± 3 kJ/mol  (addition)
* CCC(C=C=N)/C=C\OC, barrier 257 ± 3 kJ/mol; reaction energy 31 ± 3 kJ/mol  (addition)

Reactions of C#N.CN(C)/C=C/C#N
* CN(C)C(C#N)CC#N, barrier 133 ± 3 kJ/mol; reaction energy -72 ± 3 kJ/mol  (addition)
* CN(C)C1C=C=NC=N1, barrier 200 ± 3 kJ/mol; reaction energy 163 ± 3 kJ/mol  ([4+2] cycloaddition)
* CN(C)C=C=C=NC=N, barrier 209 ± 3 kJ/mol; reaction energy 106 ± 3 kJ/mol  (addition)
* CN(C)C1C=C=NN=C1, barrier 279 ± 3 kJ/mol; reaction energy 253 ± 3 kJ/mol  ([4+2] cycloaddition)
* CN(C)CC=C=NC#N, barrier 336 ± 3 kJ/mol; reaction energy 83 ± 3 kJ/mol  (addition)
* CN(C)/C(C=N)=C/C#N, barrier 400 ± 3 kJ/mol; reaction energy -34 ± 3 kJ/mol  (addition)

Reactions of N#C/C=C\Cl.Nc1ccccc1
* N#C[C@@H]1[C@H](Cl)[C@H]2C=C[C@]1(N)C=C2, barrier 116 ± 4 kJ/mol; reaction energy 16 ± 4 kJ/mol  ([4+2] cycloaddition)
* N#C[C@@H]1[C@H]2C=C[C@H](C(N)=C2)[C@@H]1Cl, barrier 133 ± 4 kJ/mol; reaction energy -1 ± 4 kJ/mol  ([4+2] cycloaddition)
* N#C[C@@H](CCl)[C@@H]1C=CC=CC1=N, barrier 184 ± 4 kJ/mol; reaction energy 8 ± 4 kJ/mol  (addition)
* NC1=C[C@@H]2C=C[C@H]1N=C2/C=C\Cl, barrier 200 ± 4 kJ/mol; reaction energy 98 ± 4 kJ/mol  ([4+2] cycloaddition)
* N[C@@]12C=CC=C[C@@H]1[C@@H](Cl)C=C=N2, barrier 213 ± 4 kJ/mol; reaction energy 203 ± 4 kJ/mol  ([4+2] cycloaddition)
* N=C(/C=C\Cl)Nc1ccccc1, barrier 235 ± 4 kJ/mol; reaction energy -45 ± 4 kJ/mol  (addition)
* NC1=CC=C[C@@H]2N=C=C[C@@H](Cl)[C@H]12, barrier 238 ± 4 kJ/mol; reaction energy 191 ± 4 kJ/mol  ([4+2] cycloaddition)
* NC1=CC=C[C@@H]2[C@H](Cl)C=C=N[C@H]12, barrier 239 ± 4 kJ/mol; reaction energy 193 ± 4 kJ/mol  ([4+2] cycloaddition)

Reactions of CC[C@@H](N)[C@@H](C)CO
* C=C(C)C(N)CC.O, barrier 308 ± 2 kJ/mol; reaction energy 36 ± 2 kJ/mol  (loss of water)
* C=O.CCC(N)CC, barrier 389 ± 2 kJ/mol; reaction energy 81 ± 2 kJ/mol  (loss of formaldehyde)
* CCC=N.CCCO, barrier 426 ± 2 kJ/mol; reaction energy 75 ± 2 kJ/mol
* CC.CC(C=N)CO, barrier 430 ± 2 kJ/mol; reaction energy 58 ± 2 kJ/mol  (loss of ethane)
* CC[C@@H](N)C[C@@H](C)O, barrier 445 ± 2 kJ/mol; reaction energy -11 ± 2 kJ/mol